Calculated relative energies of isomers, kJ/mol (gas phase, electronic energies; best shapes found)

isomer,energy
ONC1=CNCC=N1,0
C=C/N=C(\C=N)NO,18 ± 2
C=C=N/C(=C\N)NO,77 ± 2
C/C=N\C(=C=N)NO,102 ± 2

isomer,energy
C=C1C(C)=NCCC1Br,0
C=C1NCCC(Br)C1=C,32 ± 3
C=CC(Br)C(=C)C(C)=N,79 ± 3
C=NC(=C)C(=C)C(C)Br,107 ± 3
C=C1[C-](C)[NH+]=CCC1Br,111 ± 3
C=C1N2CC[C@H](Br)[C@]12C,121 ± 3

isomer,energy
C=NC(C)(CC)OCC,0
CCOC(/C=N\C)CC,26 ± 3
C/C=C(\CNC)OCC,33 ± 3
CCOC1(CC)CN1C,71 ± 3

isomer,energy
COC(=O)CC1SS1,0
C=CSSC(=O)OC,22 ± 2
COC(=S)OCC=S,100 ± 2

isomer,energy
COCC[N+]#N,0
C[N+]1=NCCO1,69 ± 2
C/[O+]=C/CN=N,149 ± 2
C=[O+]CCN=N,159 ± 2

isomer,energy
NC(=O)C1(N)OC12CC2,0
NC(=O)C(N)(O)C1=CC1,24 ± 3
N=C(O)C(N)(O)C1=CC1,88 ± 3

isomer,energy
O=C1C=CCCN1,0
O=C=CC1CCN1,195 ± 2
NCCC=C=C=O,219 ± 2

isomer,energy
FC1CCNC1(Cl)Cl,0
C=N[C@](C)(Cl)[C@@H](F)Cl,50 ± 2
CC(F)/C(Cl)=N\CCl,54 ± 2
C/C(F)=C(\Cl)NCCl,59 ± 2
C=NC(Cl)(Cl)C(C)F,62 ± 2

isomer,energy
OB(O)OCc1ccccc1,0
OB1OCC2(C=CC=CC2)O1,103 ± 3
OB1OC[C@H]2C=CC=C[C@@H]2O1,104 ± 3

isomer,energy
CC#CC(C)(C)Br,0
CC(C)=C=C(C)Br,2 ± 2
C=C=C(Br)C(C)C,18 ± 2
CC1=C(Br)C1(C)C,82 ± 2
CC(C)=C(C)[C]Br,178 ± 9